Loss of hydrogen sulfide, calculated (electronic energies, gas phase; closed-shell steps only; ±0.6 kcal/mol)

(barrier; kcal/mol)
N#CC(N)(S)NO | N#C/C(N)=[NH+]/[O-].S | 24.4
C[C@@H](C(N)N)[C@H](O)S | CC(C=O)C(N)N.S | 46.0
N#CC(N)(S)NO | N#C/C(N)=N\O.S | 40.9
COC#CCC(S)CSC | COC#C/C=C/CSC.S | 71.3
O[C@@H]1C[C@]1(S)CCl | OC1C/C1=C/Cl.S | 86.0
C=C(C#N)C(N)(S)COC | C=C(C#N)C(=N)COC.S | 49.2
CCC(C)(C)[SiH](Cl)NCS | C=N[SiH](Cl)C(C)(C)CC.S | 51.3
CC(C)(N)C(N)(S)S | CC(C)(N)C(N)=S.S | 36.3
N=C(N)C(F)CS | C=C(F)C(=N)N.S | 76.0
C[C@@]1(S)C2=NC[C@H]1OCC2 | CC1=C2CCOC1C=N2.S | 61.1